Loss of methane: 10 computed examples (electronic energies, gas phase; closed-shell steps only; machine-learned potential)

barrier in kcal/mol
CCC(C)[Si](C)(C)C → C.CCC1C[Si]1(C)C: 98.4 ± 0.6
CCC(C)O → C.CCC=O: 89.4 ± 0.3
COCO/C(CCC(=O)O)=[S+]\C → C.C/[S+]=C(/CCC(=O)O)OC=O: 90.3 ± 0.9
CCC(C)O → C.CC(C)=O: 102.8 ± 0.2
C/C=C1/N/C1=C\C(C)O → C.C/C=C1/N/C1=C\C=O: 88.8 ± 0.6
CP(O)CC(C)(/C=C\O)CO → C.CP(O)C/C(=C/C=O)CO: 68.5 ± 0.8
C[Si@H]1C[C@H](C[SiH3])[C@@]1(C)P → C.C[Si@H]1C[C@H](C[SiH3])C1=P: 85.0 ± 2.1
C/N=C/[C@H](C)[C@](C)(N)NC → C.C/N=C/C(C)C(=N)NC: 80.7 ± 0.7
CCC(C)[Si](C)(C)C → C.C=C(C)[Si](C)(C)C: 92.0 ± 2.1
C=C(C)C(=C)C(C)CCOC → C.C=C(C)C(=C)C(C)CC=O: 90.8 ± 2.0